Calculated reactions (electronic energies, gas phase; relative to separate molecules; ±1 kcal/mol)

O=C(CC(F)F)[N:1]=[N+]=[N-:2].c1n[cH:4][cH:3][nH]1>>O=C(CC(F)F)[N:1]1N=[N:2][C@H:4]2N=CN[C@@H:3]12
formed N1–C3, N2–C4
activation energy 27 kcal/mol, ΔE -12 kcal/mol

O=C(CC(F)F)[N:1]=[N+]=[N-:2].c1n[cH:4][cH:3][nH]1>>O=C(CC(F)F)[N:1]1N=[N:2][C@@H:3]2NC=N[C@H:4]12
formed N1–C4, N2–C3
activation energy 29 kcal/mol, ΔE -11 kcal/mol

O=C(CC(F)F)[N:1]=[N+]=[N-:2].c1c[nH:3]cn1>>O=C(CC(F)F)[NH:1]/N=[N:2]\[n:3]1ccnc1
broken N3–H4; formed N1–H4, N2–N3
activation energy 46 kcal/mol, ΔE +9 kcal/mol

O=C(CC(F)F)[N:1]=[N+]=[N-:2].c1c[n:3][cH:4][nH]1>>O=C(CC(F)F)[N:1]1N=[N:2][CH:4]2NC=C[N:3]12
formed N1–N3, N2–C4
activation energy 48 kcal/mol, ΔE +25 kcal/mol

O=C(CC(F)F)N=[N+:1]=[N-:2].c1nc[cH:3][nH]1>>[O-]/C(CC(F)F)=N\[N+:1](=[NH:2])[c:3]1cnc[nH]1
broken C3–H4; formed N1–C3, N2–H4
activation energy 60 kcal/mol, ΔE +5 kcal/mol

C=C(C)[CH:3]=[CH2:4].CC(=O)[N:1]=[N+]=[N-:2]>>C=C(C)[CH:3]1[N:2]=N[N:1](C(C)=O)[CH2:4]1
formed N1–C4, N2–C3
activation energy 23 kcal/mol, ΔE -26 kcal/mol

C=C[C:4](C)=[CH2:3].CC(N=[N+:2]=[N-])=[O:1]>>C=C[C:4]1(C)[N+:2](=[N-])N=C(C)[O:1][CH2:3]1
formed O1–C3, N2–C4
activation energy 45 kcal/mol, ΔE +21 kcal/mol

C=C(C)[CH:4]=[CH2:5].C[C:1](=O)[N:2]=[N+]=[N-:3]>>C=C(C)[CH:4]([N:3]=[N+]=[N-:2])[CH2:5][C:1](C)=O
broken C1–N2; formed C1–C5, N3–C4
activation energy 49 kcal/mol, ΔE -10 kcal/mol

C=C(C)[CH:3]=[CH2:4].COC(=O)CC(=O)[N:1]=[N+]=[N-:2]>>C=C(C)[CH:3]1[N:1](C(=O)CC(=O)OC)N=[N:2][CH2:4]1
formed N1–C3, N2–C4
activation energy 22 kcal/mol, ΔE -28 kcal/mol

CC(C=[CH2:4])=[CH2:3].COC(=O)C[C:1](N=[N+]=[N-])=[O:2]>>COC(=O)C[C:1]1(N=[N+]=[N-])[O:2][CH2:3]C(C)=C[CH2:4]1
formed C1–C4, O2–C3
activation energy 36 kcal/mol, ΔE -16 kcal/mol

C=C[C:4](C)=[CH2:3].COC(=O)CC(N=[N+:2]=[N-])=[O:1]>>C=C[C:4]1(C)[O:1]C(CC(=O)OC)=N[N+:2](=[N-])[CH2:3]1
formed O1–C4, N2–C3
activation energy 50 kcal/mol, ΔE +17 kcal/mol